Computed reactions and their energies (electronic energies, gas phase; relative to separate molecules; products in contact; closed-shell steps only; machine-learned potential)

CC(O)/C=C/[PH2:3].O=[C:1]1C(O)N[NH:2]1 → C[C@@H](O)/C=C/[PH:3][C:1](=O)[C@H](O)N[NH2:2] (two become one): broken C1–N2, P3–H4; formed C1–P3, N2–H4; reaction energy -16 ± 1 kcal/mol

CC(O)/[CH:3]=[CH:4]/P.O[CH:2]1NNC1=[O:1] → C[C@@H](O)[C@@H:3]([O:1]C1=[C:2](O)NN1)[CH2:4]P (addition): broken C2–H5; formed O1–C3, H5–C4; reaction energy +11 ± 1 kcal/mol

CC(O)/C=C/[PH2:3].O=[C:1]1NN[CH:2]1O → CC(O)/C=C/[PH-:3].O=[CH:1]N/[NH+]=[CH:2]\O (exchange): broken C1–C2, P3–H4; formed C1–H4; reaction energy +35 ± 2 kcal/mol